Isomers by computed energy, eV (gas phase, electronic energies; best shapes found; ±0.03 eV)

C[C@@H]1C[C@H](O)CC(=N)[C@@H]1C < CC1=C(N)C[C@@H](O)C[C@H]1C < C=C(N)[C@@H](C)[C@H](C)CC=O < C/C(=C(\N)CC=O)C(C)C < C/C(N)=C(/C)C(C)CC=O < C=CCC(O)C/C(N)=C/C < CC(=C=N)[C@H](C)C[C@@H](C)O
0.00, 0.05, 0.61, 0.63, 0.72, 1.03, 1.25

C=C1O[C@@H](C)S[C@@]1(F)Cl < C=CSC(F)(Cl)C(C)=O < C=C1OCCSC1(F)Cl < C=CSC(F)(Cl)C(=C)O < C/C(OCC=S)=C(/F)Cl
0.00, 0.03, 0.09, 0.54, 1.00